Easiest computed reactions found for O=C=CCS, by partner (gas phase, no zero-point energy; relative to separate molecules; ±0.03 eV)

phosphaethene: O=C1CPC1CS, barrier 0.62 eV, ΔE -1.77 eV
boron trifluoride: O=C(F)C(CS)B(F)F, barrier 0.66 eV, ΔE -0.05 eV
phenol: O=C1C=CC=CC1/C(O)=C/CS, barrier 0.87 eV, ΔE -0.12 eV
hydrogen cyanide: C=CC(=O)/N=C\S, barrier 1.48 eV, ΔE -0.90 eV
ethanol: CCOC(=O)CCS, barrier 1.56 eV, ΔE -1.89 eV
pyridine: O=C1[C@@H]2C=C[C@@H](N=C2)[C@@H]1CS, barrier 1.63 eV, ΔE -0.50 eV